Calculated reaction path (electronic energies, gas phase; ±0.7 kcal/mol)

C/C([SiH3])=C\C1(C)CCOC1 → C=C([SiH3])/C=C(\C)CCOC

26
reactant, positions in Å
C 1.76 1.61 0.32
C 0.31 1.74 -0.08
Si -0.30 3.46 -0.47
C -0.55 0.72 -0.15
C -0.29 -0.74 0.17
C -0.25 -0.93 1.69
C -1.39 -1.63 -0.43
C -0.66 -2.93 -0.69
O 0.61 -2.52 -1.18
C 0.98 -1.32 -0.51
H 2.01 0.64 0.72
H 2.41 1.81 -0.54
H 2.02 2.36 1.08
H -0.19 4.32 0.72
H 0.51 4.07 -1.54
H -1.71 3.39 -0.90
H -1.58 0.94 -0.43
H -0.14 -1.99 1.94
H 0.59 -0.39 2.12
H -1.16 -0.56 2.15
H -1.74 -1.22 -1.38
H -2.25 -1.74 0.23
H -1.12 -3.55 -1.46
H -0.55 -3.52 0.22
H 1.74 -1.54 0.24
H 1.40 -0.64 -1.25

26
transition state, 73.1 kcal/mol above the reactant
C 1.46 1.32 0.35
C 0.16 1.78 -0.05
Si 0.01 3.31 -1.09
C -0.90 0.86 -0.02
C -0.87 -0.37 0.61
C -0.31 -0.60 1.99
C -1.59 -1.51 -0.02
C -0.57 -2.55 -0.54
O 0.43 -1.98 -1.34
C 1.39 -1.29 -0.64
H 1.43 0.19 -0.22
H 2.30 1.93 0.05
H 1.60 0.93 1.36
H 0.02 4.54 -0.27
H 1.15 3.39 -2.03
H -1.25 3.27 -1.86
H -1.71 1.03 -0.73
H 0.53 -1.30 2.01
H 0.00 0.32 2.45
H -1.09 -1.04 2.61
H -2.19 -1.16 -0.86
H -2.24 -2.03 0.68
H -1.08 -3.28 -1.15
H -0.10 -3.05 0.32
H 1.68 -1.77 0.29
H 2.22 -1.10 -1.31

26
product, 17.0 kcal/mol relative to the reactant
C 1.44 2.01 0.74
C 0.32 2.08 0.00
Si -0.40 3.74 -0.44
C -0.37 0.88 -0.50
C -0.72 -0.22 0.20
C -0.48 -0.38 1.68
C -1.41 -1.36 -0.48
C -0.63 -2.67 -0.50
O 0.53 -2.62 -1.30
C 1.70 -2.23 -0.62
H 1.67 -1.18 -0.33
H 1.93 2.90 1.10
H 1.89 1.06 0.99
H 0.46 4.80 0.13
H -0.47 3.90 -1.91
H -1.77 3.88 0.10
H -0.66 0.90 -1.55
H 0.33 -1.08 1.87
H -0.24 0.56 2.16
H -1.38 -0.81 2.15
H -1.65 -1.09 -1.51
H -2.36 -1.56 0.03
H -1.26 -3.45 -0.92
H -0.36 -2.98 0.52
H 1.85 -2.84 0.27
H 2.53 -2.39 -1.30

Changing bonds at start, saddle and product (Å; atoms numbered as listed): C1-H11 1.09, 1.26, 3.37; C5-C10 1.55, 2.74, 3.25; C10-H11 2.53, 1.54, 1.09